Calculated start, saddle point and product (gas phase, electronic energies; machine-learned potential, ±3 kJ/mol)

CC1(C)CNC1(C)OCO → C=O.CC1(C)CNC1(C)O (loss of formaldehyde)

Start (Å)
C 1.474 0.753 1.182
C 0.600 0.721 -0.057
C -0.494 1.774 0.023
C 1.316 0.786 -1.423
N 0.552 -0.390 -1.929
C 0.061 -0.666 -0.565
C 0.738 -1.897 0.001
O -1.340 -0.814 -0.602
C -1.942 -1.082 0.646
O -3.258 -0.645 0.611
H 1.901 1.749 1.311
H 2.298 0.045 1.117
H 0.898 0.524 2.079
H -1.126 1.631 0.902
H -0.041 2.763 0.102
H -1.128 1.757 -0.862
H 2.381 0.560 -1.373
H 1.174 1.705 -1.991
H -0.236 -0.091 -2.492
H 0.517 -2.040 1.060
H 0.396 -2.765 -0.561
H 1.816 -1.817 -0.118
H -1.982 -2.155 0.838
H -1.367 -0.588 1.438
H -3.245 0.287 0.375

Saddle point (Å), 191 kJ/mol above the start
C 1.408 0.818 1.182
C 0.518 0.771 -0.044
C -0.636 1.753 0.091
C 1.191 0.916 -1.426
N 0.449 -0.268 -1.956
C 0.070 -0.631 -0.574
C 0.868 -1.822 -0.100
O -1.312 -0.979 -0.488
C -2.057 -1.271 0.957
O -2.989 -0.381 0.745
H 1.785 1.830 1.328
H 2.264 0.152 1.093
H 0.852 0.544 2.081
H -1.279 1.517 0.939
H -0.234 2.757 0.228
H -1.260 1.768 -0.804
H 2.262 0.718 -1.417
H 0.999 1.850 -1.953
H -0.377 0.028 -2.462
H 0.726 -2.004 0.965
H 0.552 -2.697 -0.667
H 1.925 -1.656 -0.290
H -2.311 -2.332 0.899
H -1.275 -1.052 1.697
H -2.170 -0.224 -0.313

Product (Å), 36 kJ/mol from the start
C 1.381 0.862 1.077
C 0.541 0.771 -0.182
C -0.683 1.667 -0.070
C 1.247 0.974 -1.538
N 0.598 -0.242 -2.106
C 0.186 -0.651 -0.731
C 1.053 -1.786 -0.246
O -1.141 -1.090 -0.606
C -2.551 -1.268 1.837
O -3.094 -0.195 1.754
H 1.670 1.899 1.260
H 2.292 0.270 1.001
H 0.821 0.518 1.947
H -1.328 1.375 0.761
H -0.364 2.696 0.096
H -1.277 1.666 -0.988
H 2.327 0.840 -1.489
H 1.026 1.904 -2.060
H -0.225 0.008 -2.641
H 0.887 -1.976 0.814
H 0.804 -2.679 -0.816
H 2.104 -1.558 -0.407
H -3.009 -2.182 1.435
H -1.570 -1.384 2.323
H -1.729 -0.337 -0.711

Changing bonds at start, saddle and product (Å; atoms numbered as listed): O8-C9 1.41, 1.65, 2.83; O10-H25 0.96, 1.35, 2.82; O8-H25 2.41, 1.16, 0.96